Isomers by computed energy, kcal/mol (gas phase, electronic energies; best shapes found; machine-learned potential, ±0.8 kcal/mol)

| isomer | energy |
|---|---|
| CC(=O)OCOCC=N | 0.0 |
| CC(=O)OCO/C=C/N | 3.6 |
| CC(=O)/N=C\COCO | 8.2 |
| C=C(O)OCOCC=N | 28.5 |

---

| isomer | energy |
|---|---|
| CC(OC=O)c1ccc(N)cc1 | 0.0 |
| Nc1ccc(C2COCO2)cc1 | 20.5 |
| NC1=CC/C(=C\COC=O)C=C1 | 32.6 |
| N=C1C=CC(C2COCO2)=CC1 | 47.4 |